Lowest calculated barriers found (gas phase, electronic energies; products apart; closed-shell steps only)

# CN/C=C1\NC1OC
- CN/C=C1C=N/1.CO: Ea = 59.4 ± 0.6 kcal/mol   reaction energy 27.7 ± 0.6 kcal/mol  (loss of methanol)
- C.COC1N=C1C=N: Ea = 68.8 ± 2.1 kcal/mol   reaction energy 5.1 ± 0.6 kcal/mol  (loss of methane)
- C=O.CNCC1=CN1: Ea = 68.9 ± 0.6 kcal/mol   reaction energy 43.0 ± 0.6 kcal/mol  (loss of formaldehyde)

# C=C(N)SSC#CC(C)N
- CC(N)C(=C=S)CC(N)=S: Ea = 14.5 ± 0.7 kcal/mol   reaction energy -28.9 ± 0.7 kcal/mol  ([3,3] sigmatropic shift)
- C[C@H](N)C(=C=S)[C@@]1(N)CS1: Ea = 39.2 ± 0.7 kcal/mol   reaction energy -12.4 ± 0.7 kcal/mol
- C=C(N)S.CC(N)=C=C=S: Ea = 50.6 ± 0.7 kcal/mol   reaction energy 7.2 ± 0.7 kcal/mol